Calculated barriers (gas phase, no zero-point energy; relative to separate molecules; closed-shell steps only; from a machine-learned potential)

# CNC#C/C(C)=C\CO
1. CNC=C=C(C)/C=C/O; activation energy 169 ± 3 kJ/mol  ([1,5] hydrogen shift)
2. C=CC(C)=C=C(O)NC; activation energy 243 ± 3 kJ/mol  ([1,5] shift of a group)
3. CNC=C=C(C)C1CO1; activation energy 256 ± 3 kJ/mol
4. CNC1=C=C(C)CCO1; activation energy 296 ± 3 kJ/mol
5. C/N=C/C1=C(C)C1CO; activation energy 305 ± 3 kJ/mol
6. CNC#C[C@H](C)[C@@H]1CO1; activation energy 321 ± 3 kJ/mol

* * *

# CN1CON[Si](N)(CO)C1
1. CN1CO[Si](N)(NCO)C1; activation energy 199 ± 9 kJ/mol
2. CN(C)CO/N=[Si](/N)CO; activation energy 360 ± 3 kJ/mol

* * *

# COC(=C=O)C(=O)C(C)O
1. COC1=C(O)OC(C)C1=O; activation energy 147 ± 2 kJ/mol
2. CO[C@H]1C(=O)O[C@H](C)C1=O; activation energy 173 ± 2 kJ/mol
3. CO[C@H]1C(=O)O[C@@H](C)C1=O; activation energy 174 ± 2 kJ/mol
4. COC(=C=O)[C@]1(O)O[C@H]1C; activation energy 221 ± 2 kJ/mol
5. CO[C@H]1C(=O)C[C@H](O)C1=O; activation energy 227 ± 2 kJ/mol
6. COC(=C=O)/C(O)=C(/C)O; activation energy 291 ± 2 kJ/mol  ([1,3] hydrogen shift)

* * *

# O=C(F)OC(=O)C1CON1
1. C=O.N=CC(=O)OC(=O)F; activation energy 153 ± 9 kJ/mol  (retro-[2+2] cycloaddition)
2. N=C(CO)C(=O)OC(=O)F; activation energy 324 ± 3 kJ/mol

* * *

# C=C(C)/C=C/C
1. CC1=CC(C)C1; activation energy 193 ± 1 kJ/mol  (ring closure (ring of 4))
2. C=CC=C(C)C; activation energy 310 ± 1 kJ/mol  ([1,5] hydrogen shift)
3. C/C=C/C1CC1; activation energy 349 ± 8 kJ/mol

* * *

# C#[N+][O-].O=CCc1ccc(Cl)cc1
1. Clc1ccc(CC2OC=NO2)cc1; activation energy 58 ± 4 kJ/mol  ([3+2] cycloaddition)
2. O=CCC1=CC=C(Cl)[C@H]2C=NO[C@@H]12; activation energy 83 ± 4 kJ/mol  ([3+2] cycloaddition)
3. O=C(/C=N\O)Cc1ccc(Cl)cc1; activation energy 139 ± 4 kJ/mol  (addition)

* * *

# CSC/C=C\CO
1. C=CCCO.C=S; activation energy 186 ± 2 kJ/mol
2. CSCCCC=O; activation energy 322 ± 2 kJ/mol

* * *

# CC(C)C(C)(F)CPO
1. C/C(=C/PO)C(C)C.F; activation energy 232 ± 3 kJ/mol  (loss of hydrogen fluoride)
2. CC(C)C(C)(F)C=P.O; activation energy 273 ± 3 kJ/mol  (loss of water)
3. CC(C)C(C)(C)F.O=P; activation energy 313 ± 3 kJ/mol